Isomers, calculated energies in kcal/mol (electronic energies, gas phase; best shapes found)

CS[C@H]1CC[C@](C)(Br)C1  0
C=C(CCC(C)Br)SC  15 ± 1
CS[C@]1(C)CC[C@@]1(C)Br  17 ± 1

C[C@H]1COC(=O)[C@@H](N=O)C1  0
C[C@H]1COC(=O)[C@H](N=O)C1  0
CC(CO)CC(=C=O)N=O  20 ± 1

CC1CC(=O)NO1  0
CC1CC(O)=NO1  4 ± 1
C/C=C/C(=O)NO  7 ± 1
C=CCC(=O)NO  11 ± 1
CC1C=C(O)NO1  24 ± 1
CC(C=C=O)ON  29 ± 1
C=CONC(=C)O  40 ± 1
C[C-]1CC(=O)[NH2+]O1  86 ± 1

CCC1OC(C)=CC1=S  0
C[C@]12CC[C@H](O1)C(=S)C2  3 ± 1
CC1=CCC(O)C(=S)C1  5 ± 1
C=C1CCC(O)C(=S)C1  7 ± 1
C=C1CC(=S)C(CC)O1  16 ± 1
CC12CCC(=C(S)C1)O2  51 ± 1
C[C@]12CCC(=[O+]1)[C@@H]([S-])C2  69 ± 2

CC1COBO1  0
C=COBOC  21 ± 1
COBCC=O  40 ± 1

CC1CCN=C/C1=P/N  0
CC1CCN=C/C1=P\N  2 ± 1
C=CC(C)C(=C=N)PN  30 ± 1
CC1CCN=C=C1PN  43 ± 1